Isomers, calculated energies in kcal/mol (electronic energies, gas phase; best shapes found; machine-learned potential, ±0.6 kcal/mol)

isomer,energy
C=C1C(=O)ON=C(C)C1F,0.0
C=C1NOC(=O)C(=C)C1F,12.9
C=C(C=O)/C(F)=C(/C)N=O,34.0
C=C(C=O)C(F)C(=C)N=O,41.7
C[C@]1(N=O)CC(=C=O)[C@@H]1F,44.1

---

isomer,energy
CC1(N)NOC(O)=NO1,0.0
C/C(N)=N/OC(O)N=O,11.6
C=C(N)NOC(O)N=O,33.6

---

isomer,energy
C[C@@H]1C[C@H](C)C[C@H](C)C1,0.0
C/C=C/C(C)CC(C)C,21.7
CC[C@H]1[C@H](C)[C@H]1C(C)C,28.0

---

isomer,energy
FC(C#CBr)=C1C=C1,0.0
F[C@]1(C#CBr)C2=C[C@H]21,21.5
F[C@@]12C=C[C@@]13C(Br)=C32,27.8